Easiest reactions found, calculated (gas phase, electronic energies; relative to separate molecules; from a machine-learned potential, ±4 kJ/mol)

From CC1(C)NC1S.CCC=C(F)F
  CCCC(F)(F)SC1NC1(C)C   ΔE -120 kJ/mol   barrier 210 kJ/mol
  CC[C@@H](C(F)F)N1[C@H](S)C1(C)C   ΔE -102 kJ/mol   barrier 275 kJ/mol